Lowest calculated barriers found (electronic energies, gas phase; products apart; closed-shell steps only)

From CO[C@H]1C=NC[C@@H]1N

| product | barrier (kJ/mol) | reaction energy (kJ/mol) |
|---|---|---|
| C=O.NC1C=CNC1 | 239 ± 2 | 58 ± 2 |
| COC1=CCN=C1.N | 260 ± 2 | 19 ± 2 |
| CO.NC1=CC=NC1 | 292 ± 2 | 14 ± 2 |
| CO.NC1C=CN=C1 | 320 ± 2 | 65 ± 2 |
| CO[C@H]1[C@H]2NC[C@@H]1N2 | 346 ± 9 | 88 ± 2 |